Computed reactions, easiest found (gas phase, electronic energies; relative to separate molecules; closed-shell steps only; from a machine-learned potential)

C#[N+][O-].C1O[C@@H]1[C@H]1CO1

| product | barrier (kcal/mol) | reaction energy (kcal/mol) |
|---|---|---|
| C#[N+]O[C@@H](C[O-])[C@@H]1CO1 | 64.4 ± 0.7 | 46.0 ± 2.1 |